Lowest calculated barriers found (electronic energies, gas phase; products apart, ions in contact; closed-shell steps only)

**C/C=C(/S)C(C)(O)CO**
- C=O.CC/C(S)=C(/C)O: ΔE = 16.4 ± 0.6 kcal/mol; barrier 44.5 ± 0.6 kcal/mol  (loss of formaldehyde)
- CCC(=S)C(C)(O)CO: ΔE = -6.6 ± 0.6 kcal/mol; barrier 54.2 ± 0.6 kcal/mol  ([1,3] hydrogen shift)
- C=C/C(S)=C(\C)O.CO: ΔE = 16.9 ± 0.6 kcal/mol; barrier 72.5 ± 2.1 kcal/mol  (loss of methanol)
- C=C(CO)/C(S)=C\C.O: ΔE = 14.7 ± 0.6 kcal/mol; barrier 72.7 ± 0.6 kcal/mol  (loss of water)
- C/C=C(S)\C(C)=C/O.O: ΔE = 6.9 ± 0.6 kcal/mol; barrier 76.7 ± 0.6 kcal/mol  (loss of water)


**COC([O-])(F)CCl**
- COC(=O)CCl.[F-]: ΔE = 4.7 ± 0.5 kcal/mol; barrier 6.5 ± 0.5 kcal/mol  (dissociation)
- COCC(=O)F.[Cl-]: ΔE = -13.1 ± 0.5 kcal/mol; barrier 20.9 ± 0.6 kcal/mol  (loss of chloride)
- COC(O)(F)[CH-]Cl: ΔE = 37.2 ± 0.5 kcal/mol; barrier 50.9 ± 0.5 kcal/mol  ([1,3] hydrogen shift)


**CCC(S)C(=O)CF**
- CC[C@@H]1S[C@]1(O)CF: ΔE = 7.0 ± 0.6 kcal/mol; barrier 39.6 ± 0.6 kcal/mol
- C=C.O/C(=C\S)CF: ΔE = 34.2 ± 0.6 kcal/mol; barrier 60.8 ± 0.6 kcal/mol  (loss of ethylene)
- C/C=C/C(=O)CF.S: ΔE = 18.5 ± 0.6 kcal/mol; barrier 70.3 ± 0.7 kcal/mol  (loss of hydrogen sulfide)
- CCC1SC1=O.CF: ΔE = 24.8 ± 0.6 kcal/mol; barrier 70.9 ± 0.6 kcal/mol  (loss of fluoromethane)
- CC/C(S)=C(\O)CF: ΔE = 7.8 ± 0.6 kcal/mol; barrier 71.2 ± 0.6 kcal/mol  ([1,3] hydrogen shift)
- CCC=S.O=CCF: ΔE = 29.4 ± 0.6 kcal/mol; barrier 77.5 ± 2.1 kcal/mol
- CC[C@@H]1S[C@@]1(O)CF: ΔE = 6.3 ± 0.6 kcal/mol; barrier 83.2 ± 0.6 kcal/mol
- CC[C@@H](S)[C@H](F)C=O: ΔE = 5.0 ± 0.6 kcal/mol; barrier 83.5 ± 0.6 kcal/mol


**CC1(Cl)NCN=C([SiH2]O)O1**
- CC1=NCN=C([SiH2]O)O1.Cl: ΔE = 8.9 ± 0.7 kcal/mol; barrier 17.7 ± 0.7 kcal/mol  (loss of hydrogen chloride)
- C=NC(=O)[SiH2]O.CC(=N)Cl: ΔE = 27.1 ± 0.7 kcal/mol; barrier 36.1 ± 0.7 kcal/mol  (retro-[4+2] cycloaddition)
- C/C(Cl)=N\C/N=C(\O)[SiH2]O: ΔE = 10.4 ± 0.7 kcal/mol; barrier 36.6 ± 0.7 kcal/mol
- C/C(Cl)=N/C/N=C(\O)[SiH2]O: ΔE = 6.1 ± 0.7 kcal/mol; barrier 38.2 ± 0.7 kcal/mol
- C/C(Cl)=N/CNC(=O)[SiH2]O: ΔE = -3.4 ± 0.7 kcal/mol; barrier 51.4 ± 0.7 kcal/mol


**CN(N)C1CSC1=N**
- CN1NC(=N)C1CS: ΔE = 6.7 ± 0.6 kcal/mol; barrier 53.4 ± 0.6 kcal/mol
- CN(N)C(C#N)CS: ΔE = -5.2 ± 0.6 kcal/mol; barrier 62.8 ± 0.6 kcal/mol
- C=CN(C)N.N=C=S: ΔE = 11.2 ± 0.6 kcal/mol; barrier 64.7 ± 0.6 kcal/mol  (retro-[2+2] cycloaddition)
- C=NC1CSC1=N.N: ΔE = -5.0 ± 0.6 kcal/mol; barrier 71.8 ± 2.1 kcal/mol  (loss of ammonia)
- CN(N)C1=C(N)SC1: ΔE = 10.6 ± 0.6 kcal/mol; barrier 90.4 ± 0.6 kcal/mol  ([1,3] hydrogen shift)


**C#CC(C)C(Cl)=C=O**
- C#C[C@@H]1C[C@]1(Cl)C=O: ΔE = -0.7 ± 0.6 kcal/mol; barrier 56.7 ± 0.6 kcal/mol
- CC=C=COC#CCl: ΔE = 41.2 ± 0.6 kcal/mol; barrier 60.1 ± 0.6 kcal/mol  ([3,3] sigmatropic shift)
- C#CC=C.OC#CCl: ΔE = 55.6 ± 0.6 kcal/mol; barrier 72.1 ± 0.6 kcal/mol
- C#C/C(C)=C(/Cl)[C]O: ΔE = 35.1 ± 0.6 kcal/mol; barrier 78.6 ± 0.6 kcal/mol  ([1,4] hydrogen shift)